Computed reactions and their energies (electronic energies, gas phase; relative to separate molecules; products apart, ions in contact; closed-shell steps only; from a machine-learned potential)

Reactions of C=C(O)NN(CC)CC

| product | reaction energy (kcal/mol) | kind |
|---|---|---|
| C/C=N/CC.CC(=N)O | -21.3 ± 0.6 |  |
| CCN(CC)NC(C)=O | -22.1 ± 0.6 | [1,3] hydrogen shift |
| CCN(CC)/N=C(/C)O | -17.8 ± 0.6 | [1,3] hydrogen shift |
| C=C=NN(CC)CC.O | 23.3 ± 0.7 | loss of water |
| C=C=O.CCN(N)CC | 19.2 ± 0.6 | loss of ketene |
| C=C.C=C(O)NNCC | 23.3 ± 0.6 | loss of ethylene |
| CCN1CCC(C)(O)N1 | -13.6 ± 0.6 |  |

---

Reactions of C=C(C(O)=C=O)/C(=C/C)SC

| product | reaction energy (kcal/mol) | kind |
|---|---|---|
| C=S.CC=C=C(C)C(O)=C=O | 41.1 ± 0.8 |  |
| [CH2-][S+]1C(=O)C(O)=C(C)/C1=C/C | 11.3 ± 0.8 |  |

---

Reactions of CCC1=C(N)C(N=O)=N1.S=N[C@@H]1C[C@H]1Cl

| product | reaction energy (kcal/mol) | kind |
|---|---|---|
| CCC1=N/C(=N\[O-])[C@@]1(N)/[S+]=N\[C@@H]1C[C@H]1Cl | -29.1 ± 2.3 | addition |

---

Reactions of COC(=O)/C=C\F.[CH2-][S+](C)C

| product | reaction energy (kcal/mol) | kind |
|---|---|---|
| CO/C([O-])=C/C(F)C[S+](C)C | -20.9 ± 0.8 | addition |

---

Reactions of C=C(CCC([SiH3])=S)C[SiH2]C

| product | reaction energy (kcal/mol) | kind |
|---|---|---|
| C[SiH2]/C=C1/CCC([SiH3])SC1 | -18.8 ± 0.7 |  |
| C=C(C[SiH2]C)CSC(=C)[SiH3] | 0.5 ± 0.7 | [3,3] sigmatropic shift |
| C[SiH2]CC1=CCC([SiH3])SC1 | -19.0 ± 0.7 |  |
| C=C(C)CCC([SiH3])=S.C=[SiH2] | 51.7 ± 0.7 |  |

---

Reactions of CCC(Cl)[BH-](C)[N+]12CPC1C2

| product | reaction energy (kcal/mol) | kind |
|---|---|---|
| CCC(Cl)[BH-](C)[N+]1(C)C=PC1 | -4.7 ± 0.8 |  |

---

Reactions of C=C1CC(=C)C1=C(N)OC

| product | reaction energy (kcal/mol) | kind |
|---|---|---|
| C=C1CC(C)=C1C(=N)OC | -13.1 ± 0.7 | [1,5] hydrogen shift |
| C=C1CC(CC)=C1C(N)=O | -34.3 ± 0.7 | [1,5] shift of a group |
| C=[O+][C-](N)C1=C(C)CC1=C | 46.5 ± 2.1 | [1,6] hydrogen shift |
| C=C1CC(=C)C1=C([NH-])[OH+]C | 50.2 ± 0.7 | [1,3] hydrogen shift |

---

Reactions of N#COC1(N)CC(=S)OC1=O

| product | reaction energy (kcal/mol) | kind |
|---|---|---|
| N=C1CC(=S)OC1=O.N=C=O | -6.5 ± 0.8 | loss of isocyanic acid |
| N=C=O.NC1=CC(=S)OC1=O | -22.3 ± 0.8 | loss of isocyanic acid |
| NC1(N=C=O)CC(=S)OC1=O | -23.8 ± 0.8 | [1,3] shift of a group |
| NC1=C(ON=C=O)OC(=S)C1 | 52.3 ± 0.8 | [3,3] sigmatropic shift |
| N#COC(N)(C=C=S)C(=O)O | 16.3 ± 0.8 |  |

---

Reactions of O=C=C(C=C=S)C(=O)/C=C\O

| product | reaction energy (kcal/mol) | kind |
|---|---|---|
| O=C=C(C=C=S)/C(O)=C/C=O | 5.2 ± 0.8 | [1,5] hydrogen shift |

---

Reactions of CO[SiH2]C(C)C=N

| product | reaction energy (kcal/mol) | kind |
|---|---|---|
| CO[Si@@H]1NC[C@H]1C | -16.9 ± 0.5 |  |
| CO[SiH2]/C(C)=C\N | -1.7 ± 0.5 | [1,3] hydrogen shift |
| C=O.CC([SiH3])C=N | 48.4 ± 0.5 | loss of formaldehyde |
| C=C[SiH2]OC.C=N | 30.2 ± 0.5 |  |
| C#N.CC[SiH2]OC | 9.6 ± 0.5 | loss of hydrogen cyanide |

---

Reactions of CN=C=C=C(O)OCS

| product | reaction energy (kcal/mol) | kind |
|---|---|---|
| C=S.CN=C=CC(=O)O | -17.3 ± 0.6 |  |
| C/N=C\C#CO.O=CS | 16.4 ± 0.6 |  |

---

Reactions of CNC(C)SC(C)=O

| product | reaction energy (kcal/mol) | kind |
|---|---|---|
| C/C=N\C.CC(O)=S | 25.0 ± 0.6 |  |
| CNC(C)OC(C)=S | 7.8 ± 0.6 | [1,3] shift of a group |
| C/C=[NH+]/C.CC([O-])=S | 18.1 ± 0.6 | dissociation |